Loss of hydrogen cyanide, calculated (electronic energies, gas phase; products apart; closed-shell steps only)

(barrier, reaction energy; kcal/mol)
CC1=CNC=CC1C=N → C#N.CC1=CC=CNC1: 52 ± 1, 13 ± 1
C=NC1(C#CN)CCC1=C → C#N.C=C1CCC1=C=CN: 42 ± 1, -2 ± 1
C=NN1[C@H](N)[C@H]1CC → C#N.CC[C@H]1N[C@@H]1N: 60 ± 1, -13 ± 1
C=NC1(C#CN)CCC1=C → C#N.CC1=C(C#CN)CC1: 42 ± 1, -3 ± 1
C=NC(C)(F)C=O → C#N.C/C(F)=C\O: 52 ± 1, 16 ± 1
CC([SiH3])CN(C#N)C(C)C → C#N.CC([SiH3])/C=N/C(C)C: 89 ± 2, 15 ± 1
CC1=CNC=CC1C=N → C#N.CC1=CNCC=C1: 54 ± 1, 15 ± 1
C/C=C(/C)[C@H](Cl)[C@@H](F)C#N → C#N.C/C=C(C)\C(Cl)=C\F: 90 ± 2, 24 ± 1
C#CC(O)(CC)N=C → C#N.C=C=C(O)CC: 41 ± 1, 1 ± 1
C/N=C(/N)C#N → C#N.CN=C=N: 56 ± 1, 24 ± 1